Computed barriers for different R in [R]c1ccccn1 with hydrogen fluoride (addition) (electronic energies, gas phase; relative to separate molecules; closed-shell steps only; lowest routes found; ±0.7 kcal/mol)

R = formyl: F.O=Cc1ccccn1 → O=CC1=CC(F)CC=N1

| R | barrier (kcal/mol) | reaction energy (kcal/mol) |
|---|---|---|
| isopropyl | 60.9 | 19.0 |
| vinyl | 59.4 | 18.3 |
| formyl | 63.6 | 20.8 |
| fluoromethyl | 60.5 | 19.0 |
| 2-thienyl | 59.9 | 19.6 |
| 2-oxopropyl | 61.4 | 19.7 |
| methylsulfinyl | 61.5 | 19.2 |
| H | 61.4 | 19.6 |
| cyclobutyl | 61.4 | 19.7 |
| dihydroxyboryl | 62.0 | 19.5 |